Computed barriers and reaction energies (electronic energies, gas phase; products apart; machine-learned potential, ±0.7 kcal/mol)

CC1=C(F)NC[C:1]2(C1)N[CH2:2]2>>CC1=C(F)NC/[C:1](=[NH+]\[CH2-:2])C1
broken C1–C2
activation energy 49.3 kcal/mol, ΔE = 25.5 kcal/mol

CC1=C(F)NC[C:1]2(C1)[CH2:2][NH:3]2>>CC1=C(F)NC/[C:1](=[N:3]\[CH3:2])C1
broken C1–C2, N3–H4; formed C2–H4
activation energy 67.0 kcal/mol, ΔE = -6.8 kcal/mol

CC1=C(F)N[CH2:1][C:2]2(C1)C[NH:3]2>>CC1=C(F)N[CH:1]=[C:2](C[NH2:3])C1
broken C1–H4, C2–N3; formed N3–H4
activation energy 71.5 kcal/mol, ΔE = -14.2 kcal/mol

CC1=C(F)NC[C:1]2(C1)[CH2:2][NH:3]2>>CC1=C(F)NC[CH:1]([N:3]=[CH2:2])C1
broken C1–C2, N3–H4; formed C1–H4
activation energy 76.1 kcal/mol, ΔE = -7.4 kcal/mol

CC1=[C:1]([F:2])[NH:3]CC2(CN2)C1>>CC1=[C:1]=[N:3]CC2(CN2)C1.[FH:2]
broken C1–F2, N3–H4; formed F2–H4
activation energy 78.2 kcal/mol, ΔE = 51.8 kcal/mol

CC1=C(F)NC[C:1]2(C[NH:2]2)[CH2:3]1>>CC(=C(F)NC[C:1]1=[N:2]C1)[CH3:3]
broken C1–C3, N2–H4; formed C3–H4
activation energy 106.9 kcal/mol, ΔE = 28.4 kcal/mol